Loss of acetaldehyde, calculated reaction energy (gas phase, no zero-point energy; products apart; closed-shell steps only; from a machine-learned potential, ±0.6 kcal/mol)

reaction energy in kcal/mol
- C/C=N\OC(C)O → C/C=[NH+]\[O-].CC=O: +25.3
- B[C@@](N)(OCC)[C@H](C)CC → CC=O.[BH3-]C(=[NH2+])C(C)CC: +5.9
- C/C=N\OC(C)O → C/C=N\O.CC=O: +15.4
- C/C=N\OC(C)O → CC=O.CCN=O: +31.2
- C=C(F)C(C)(OCC)C(C)=O → C=C(F)/C(C)=C(\C)O.CC=O: +12.4
- CNN(COC)C(C)O → CC=O.CNNCOC: +20.0